Computed reactions, easiest found (gas phase, electronic energies; reactants and products apart; closed-shell steps only)

**CC(O)CCCl**

| product | reaction energy (kcal/mol) | barrier (kcal/mol) |
|---|---|---|
| C=CC(C)O.Cl | 20.0 ± 0.4 | 61.7 ± 0.4 |
| C=C.CC(O)Cl | 24.1 ± 0.4 | 69.4 ± 0.4 |
| C=CCCCl.O | 16.3 ± 0.4 | 70.5 ± 0.4 |
| C.O=CCCCl | 13.0 ± 0.4 | 90.7 ± 0.4 |
| CC(=O)CCCl.[H][H] | 21.6 ± 0.4 | 90.9 ± 0.5 |
| CC=O.CCCl | 14.1 ± 0.4 | 92.2 ± 0.4 |

---

**COC(Cl)(SN)C(C)=O**

| product | reaction energy (kcal/mol) | barrier (kcal/mol) |
|---|---|---|
| CC(=O)C(=O)SN.CCl | -3.8 ± 0.6 | 65.2 ± 0.6 |
| CO[C@@]1(Cl)SN[C@]1(C)O | 9.3 ± 0.6 | 65.7 ± 0.6 |
| C/C(O)=C(/Cl)SN.C=O | 18.8 ± 0.6 | 66.2 ± 0.6 |
| C=C(O)C(Cl)(OC)SN | 12.8 ± 0.6 | 71.5 ± 0.6 |
| C.COC1(Cl)SNC1=O | 17.4 ± 0.6 | 90.6 ± 0.7 |

---

**CNCC(C)=S.N=CCC(N)=O**

| product | reaction energy (kcal/mol) | barrier (kcal/mol) |
|---|---|---|
| CN/C=C(\C)SNCCC(N)=O | -10.9 ± 0.8 | 35.8 ± 0.8 |

---

**C/C([O-])=C\Oc1ccccc1**

| product | reaction energy (kcal/mol) | barrier (kcal/mol) |
|---|---|---|
| [CH2-]/C(O)=C\Oc1ccccc1 | 28.6 ± 0.4 | 49.8 ± 0.4 |
| C/C(O)=C\Oc1[c-]cccc1 | 36.5 ± 0.5 | 50.9 ± 0.4 |
| C/C(O)=[C-]\Oc1ccccc1 | 29.9 ± 0.5 | 56.0 ± 0.5 |

---

**C=N/C(=C\C(C)CCl)[SiH2]C**

| product | reaction energy (kcal/mol) | barrier (kcal/mol) |
|---|---|---|
| C/N=C(\C=C(/C)CCl)[SiH2]C | 0.5 ± 0.7 | 39.0 ± 0.7 |
| C/N=C1/[C@@H]([C@H](C)CCl)[Si@@H]1C | 16.1 ± 0.7 | 51.7 ± 0.7 |
| C=N/C(=C\C(=C)C)[SiH2]C.Cl | 15.6 ± 0.7 | 59.6 ± 0.7 |
| C/C=C/C(=N\CCCl)[SiH2]C | -0.6 ± 0.7 | 66.8 ± 0.7 |
| CC/N=C(\C=C\CCl)[SiH2]C | 1.4 ± 0.7 | 69.8 ± 0.7 |
| C[SiH2]C1=NC[C@@H](Cl)[C@@H](C)C1 | -21.8 ± 0.7 | 77.7 ± 0.7 |
| C=N[C@@]1(C[C@@H](C)CCl)C[SiH2]1 | 22.4 ± 0.7 | 80.2 ± 2.1 |
| C[SiH2]C1=NC[C@@H](Cl)[C@H](C)C1 | -22.0 ± 0.7 | 84.5 ± 0.7 |
| C[SiH2]C1=NCCC(CCl)C1 | -19.5 ± 0.7 | 87.9 ± 0.7 |

---

**C[C@@]1(F)S[C@H]1CP**

| product | reaction energy (kcal/mol) | barrier (kcal/mol) |
|---|---|---|
| C/C(F)=C(/S)CP | 2.1 ± 0.5 | 57.7 ± 2.1 |
| C=C(F)C(S)CP | 5.4 ± 0.5 | 58.5 ± 0.5 |

---

**O[B-]12C3CCC1(O)[O+]32**

| product | reaction energy (kcal/mol) | barrier (kcal/mol) |
|---|---|---|
| OB1O[C@@H]2CC[C@]12O | -22.9 ± 0.6 | 8.4 ± 0.6 |
| OB1O[C@@]2(O)CC[C@@H]12 | -34.2 ± 0.6 | 28.5 ± 0.6 |
| O=BC1(O)CCCO1 | -22.1 ± 0.6 | 56.4 ± 0.6 |
| O=B[C@@H]1CC[C@@H](O)O1 | -21.6 ± 0.6 | 57.5 ± 0.6 |

---

**C=C(C)C(F)C1(F)CC1**

| product | reaction energy (kcal/mol) | barrier (kcal/mol) |
|---|---|---|
| C=C(F)CC/C(C)=C/F | -9.4 ± 0.6 | 61.6 ± 0.6 |
| C/C(=C\C1(F)CC1)CF | 2.1 ± 0.6 | 65.5 ± 0.7 |
| C[C@@]12CC[C@@](F)(C1)[C@@H]2F | -21.5 ± 0.6 | 66.9 ± 2.1 |
| C=C(C)C(F)/C(F)=C\C | -7.0 ± 0.6 | 72.6 ± 2.1 |
| C=C(C)C(F)=C1CC1.F | 17.6 ± 0.6 | 73.1 ± 0.6 |
| C=C[C@@H](F)[C@H](F)C(=C)C | -6.1 ± 0.6 | 73.6 ± 0.6 |
| C=C(C)/C=C(/F)CCF | -9.7 ± 0.6 | 73.9 ± 0.6 |
| C[C@@]12CCC[C@]1(F)[C@@H]2F | -14.7 ± 0.6 | 74.5 ± 2.1 |